Computed reactions and their energies (gas phase, no zero-point energy; products apart; closed-shell steps only; ±0.03 eV)

**C[BH-](C)[O+](C)COC(F)(F)F**
  C[BH-](C)[O+](C)CF.O=C(F)F   ΔE = 0.43 eV
  C.CB(C)OCOC(F)(F)F   ΔE = -2.00 eV
  C=[O+][BH-](C)C.COC(F)(F)F   ΔE = 0.61 eV
  C.CCBOCOC(F)(F)F   ΔE = -1.43 eV
  CBOCOC(F)(F)F.CC   ΔE = -1.46 eV
  CBOC.CCOC(F)(F)F   ΔE = -1.34 eV

**CC(F)C(O)=C=NCN**
  C=N.C[C@@H](F)[C@H](O)C#N   ΔE = -0.29 eV
  CC(F)/C(O)=C1\[N-]C[NH2+]1   ΔE = 1.50 eV
  C[C@@H](F)[C@](O)(C#N)CN   ΔE = -1.48 eV
  C[C@@H](F)[C@@H](O)[C]/N=C\N   ΔE = 0.55 eV
  CC(F)C(=O)/C=N/CN   ΔE = -0.89 eV